Calculated relative energies of isomers, eV (electronic energies, gas phase; best shapes found)

isomer,energy
CC1=CCC(=N)C(=N)O1,0.00
CC1=CCC2=C(NN2)O1,2.39 ± 0.03
C[C@]12CCC3=NN[C@@]31O2,2.89 ± 0.03
CC1=CCC2[N-][NH+]=C2O1,3.06 ± 0.03
CC1=CCC2=[NH+][N-]C2O1,3.14 ± 0.03

---

isomer,energy
CC#Cc1ncccc1ON=O,0.00
CC#Cc1ncccc1[N+](=O)[O-],0.14 ± 0.04
CC1=C=c2ncccc2=[N+]([O-])O1,1.72 ± 0.10